Lowest calculated barriers found (gas phase, electronic energies; relative to separate molecules; closed-shell steps only)

reaction, barrier, reaction energy (kJ/mol)
CN(C)C.CS(=O)/C=C/C#N >> CN(C)CC(C=C=N)S(C)=O  315 ± 9  -6 ± 3